Addition, calculated reaction energy (electronic energies, gas phase; relative to separate molecules; closed-shell steps only)

reaction energy in kcal/mol
- C#N.C=C/C=C/CC#N → C=NCC=C=CCC#N: +14.5 ± 0.6
- C#C/C=C/C.C=CC=C → C=C=CC(C)C(=C)C=C: -22.3 ± 0.4
- C=CC.c1cc[nH]c1 → C=CCC1C=CNC1: +3.0 ± 0.6
- BC.C#CC/C=C/C → C=C(BC)C/C=C/C: -49.0 ± 0.6
- C=C/C=C\O.Nc1ccccc1 → N=C1C=CC=CC1CC/C=C\O: +6.2 ± 0.8
- C=C(C)N.c1c[nH]cn1 → C=C(N)CC1CNC=N1: -2.5 ± 0.6